Lowest calculated barriers found (gas phase, no zero-point energy; reactants and products apart; closed-shell steps only; machine-learned potential)

reactant: C=C(O)/C(C)=C(\Br)OC
product: COC1(Br)CC(O)=C1C
barrier: 159 ± 3 kJ/mol
reaction energy: -14 ± 3 kJ/mol

reactant: C=C(O)/C(C)=C(\Br)OC
product: CO/C(Br)=C(\C)C(C)=O
barrier: 230 ± 3 kJ/mol
reaction energy: -46 ± 3 kJ/mol

reactant: C=C(O)/C(C)=C(\Br)OC
product: CO[C@@]1(Br)CC(=O)[C@H]1C
barrier: 276 ± 3 kJ/mol
reaction energy: -49 ± 3 kJ/mol

reactant: C=C(O)/C(C)=C(\Br)OC
product: C=C1O[C@@]1(C)[C@@H](Br)OC
barrier: 298 ± 3 kJ/mol
reaction energy: +60 ± 3 kJ/mol

reactant: C=C(O)/C(C)=C(\Br)OC
product: C/C(O)=C(/C)C1(Br)CO1
barrier: 307 ± 3 kJ/mol
reaction energy: -5 ± 3 kJ/mol

reactant: CP(C)CC=N.FCCC1=CN1
product: CP(C)CCNC1N=C1CCF
barrier: 72 ± 4 kJ/mol
reaction energy: -210 ± 4 kJ/mol

reactant: CP(C)CC=N.FCCC1=CN1
product: CP(C)C/C=N/C1(CCF)[CH-][NH2+]1
barrier: 151 ± 4 kJ/mol
reaction energy: -58 ± 4 kJ/mol

reactant: CN[SiH2]C1=C(C)CC1=S
product: C=C(C)C(=C=S)[SiH2]NC
barrier: 124 ± 3 kJ/mol
reaction energy: -19 ± 3 kJ/mol

reactant: CN[SiH2]C1=C(C)CC1=S
product: CC1CC2=C1[SiH2]NCS2
barrier: 194 ± 3 kJ/mol
reaction energy: -48 ± 3 kJ/mol

reactant: CN[SiH2]C1=C(C)CC1=S
product: CN/[SiH]=C1/[C@]2(S)C[C@]12C
barrier: 251 ± 3 kJ/mol
reaction energy: +220 ± 3 kJ/mol

reactant: CN[SiH2]C1=C(C)CC1=S
product: CN[SiH2]C1=C(C)C=C1S
barrier: 333 ± 3 kJ/mol
reaction energy: +155 ± 3 kJ/mol

reactant: C[C@@H]1CC(=O)[Si@@](N)(O)C1
product: C=CC[Si](N)(O)C(=C)O
barrier: 249 ± 3 kJ/mol
reaction energy: +73 ± 3 kJ/mol

reactant: C[C@@H]1CC(=O)[Si@@](N)(O)C1
product: C=C(C)C[Si](N)(O)C=O
barrier: 262 ± 3 kJ/mol
reaction energy: +77 ± 3 kJ/mol

reactant: C[C@@H]1CC(=O)[Si@@](N)(O)C1
product: C[C@@H]1C=C(O)[Si@@](N)(O)C1
barrier: 293 ± 3 kJ/mol
reaction energy: +9 ± 3 kJ/mol

reactant: C[C@@H]1CC(=O)[Si@@](N)(O)C1
product: CC(C)CC(=O)[Si](=N)O
barrier: 312 ± 3 kJ/mol
reaction energy: +177 ± 3 kJ/mol

reactant: C[C@@H]1CC(=O)[Si@@](N)(O)C1
product: CC(C)C[Si](=N)O.[C-]#[O+]
barrier: 329 ± 3 kJ/mol
reaction energy: +148 ± 3 kJ/mol

reactant: C[C@@H]1O[C@@]12CC[C@H](F)C2
product: CC(=O)[C@@H]1CC[C@H](F)C1
barrier: 249 ± 9 kJ/mol
reaction energy: -93 ± 3 kJ/mol

reactant: C[C@@H]1O[C@@]12CC[C@H](F)C2
product: C=C[C@@]1(O)CC[C@H](F)C1
barrier: 264 ± 3 kJ/mol
reaction energy: -28 ± 3 kJ/mol

reactant: C=CC(C)(O)C(N)N
product: C/C=C(/C)O.N=CN
barrier: 195 ± 2 kJ/mol
reaction energy: +31 ± 2 kJ/mol

reactant: C=CC(C)(O)C(N)N
product: C=CC(C)(O)C=N.N
barrier: 231 ± 2 kJ/mol
reaction energy: +56 ± 2 kJ/mol

reactant: C=CC(C)(O)C(N)N
product: C=CC(=C)C(N)N.O
barrier: 292 ± 2 kJ/mol
reaction energy: +64 ± 2 kJ/mol

reactant: C=CC(C)(O)C(N)N
product: C=C=C(C)C(N)N.O
barrier: 347 ± 2 kJ/mol
reaction energy: +111 ± 2 kJ/mol

reactant: C=CC(C)(O)C(N)N
product: C=C.CC(=O)C(N)N
barrier: 366 ± 2 kJ/mol
reaction energy: +61 ± 2 kJ/mol

reactant: C=CC(C)(O)C(N)N
product: C.C=CC(=O)C(N)N
barrier: 378 ± 2 kJ/mol
reaction energy: +42 ± 2 kJ/mol

reactant: C=CC(C)(O)C(N)N
product: C[C@@H]1N[C@@H](N)[C@]1(C)O
barrier: 400 ± 2 kJ/mol
reaction energy: +17 ± 2 kJ/mol

reactant: CCSCC(F)CC
product: CC/C=C/SCC.F
barrier: 250 ± 2 kJ/mol
reaction energy: +56 ± 2 kJ/mol

reactant: CCSCC(F)CC
product: C/C=C\CSCC.F
barrier: 266 ± 2 kJ/mol
reaction energy: +67 ± 2 kJ/mol

reactant: C[C@@H](CS)[C@@H]([SiH3])N(C)C
product: C[C@@H](CS)[C@@H]([SiH2-])[NH+](C)C
barrier: 206 ± 3 kJ/mol
reaction energy: +172 ± 3 kJ/mol

reactant: C[C@@H](CS)[C@@H]([SiH3])N(C)C
product: C=CCS.C[NH+](C)[CH-][SiH3]
barrier: 298 ± 3 kJ/mol
reaction energy: +296 ± 3 kJ/mol

reactant: C[C@@H](CS)[C@@H]([SiH3])N(C)C
product: C=S.CCC([SiH3])N(C)C
barrier: 350 ± 3 kJ/mol
reaction energy: +116 ± 3 kJ/mol